Computed reactions and barriers (electronic energies, gas phase; products apart; closed-shell steps only; from a machine-learned potential)

reactant: CC/C(C)=N/[C:2]#COC=[CH2:1]
product: CC/C(C)=N/[C:2]1=[C-][O+]=C[CH2:1]1
bonds: formed C1–C2
reaction energy: +0.78 ± 0.03 eV
barrier: 1.74 ± 0.03 eV

reactant: CC/C(C)=N/[C:4]#C[O:3][CH:2]=[CH2:1]
product: CC/C(C)=N/[CH:4]=C=[O:3].[CH:1]#[CH:2]
bonds: broken C1–H5, C2–O3; formed C4–H5
reaction energy: +0.07 ± 0.03 eV
barrier: 1.96 ± 0.03 eV

reactant: CC/[C:4](C)=N/C#[C:3]O[CH:2]=[CH2:1]
product: CC[C@:4]1(C)N=C=[C:3]2O[C@H:2]2[CH2:1]1
bonds: formed C1–C4, C2–C3
reaction energy: +1.19 ± 0.03 eV
barrier: 2.52 ± 0.03 eV

reactant: C=COC#C/[N:1]=C(\C)[CH2:2]C
product: C=COC#C[NH:1]/C(C)=[CH:2]/C
bonds: broken C2–H3; formed N1–H3
reaction energy: +0.32 ± 0.03 eV
barrier: 3.02 ± 0.03 eV

---

reactant: C1O[CH:2]([O:3][CH3:4])C1=[CH2:1]
product: C1O[CH:2]=C1[CH3:1].[O:3]=[CH2:4]
bonds: broken C2–O3, C4–H5; formed C1–H5
reaction energy: +0.79 ± 0.01 eV
barrier: 2.40 ± 0.01 eV

reactant: C=[C:1]1[CH2:2][O:3][CH:4]1OC
product: C=[C:1]=[CH:4]OC.[CH2:2]=[O:3]
bonds: broken C1–C2, O3–C4
reaction energy: +1.18 ± 0.01 eV
barrier: 2.66 ± 0.01 eV

reactant: C=[C:1]1[CH2:2][O:3][CH:4]1OC
product: C=[C:1]=[CH2:2].CO[CH:4]=[O:3]
bonds: broken C1–C4, C2–O3
reaction energy: -0.02 ± 0.01 eV
barrier: 2.77 ± 0.01 eV

reactant: C=C1[CH2:1][O:2][CH:3]1[O:4]C
product: C=C([CH2:1][O:4]C)[CH:3]=[O:2]
bonds: broken C1–O2, C3–O4; formed C1–O4
reaction energy: -0.81 ± 0.01 eV
barrier: 3.38 ± 0.01 eV

---

reactant: C=C1CN(C)[CH:2]=[CH:1]1
product: C=C1CN(C)[C:2][CH2:1]1
bonds: broken C2–H3; formed C1–H3
reaction energy: +1.31 ± 0.02 eV
barrier: 2.79 ± 0.02 eV

reactant: CN1C=CC(=[CH2:1])[CH2:2]1
product: Cn1ccc([CH3:1])[cH:2]1
bonds: broken C2–H3; formed C1–H3
reaction energy: -0.94 ± 0.02 eV
barrier: 3.17 ± 0.02 eV

reactant: C=C1CN([CH3:2])C=[CH:1]1
product: C=C1C[N+]([CH2-:2])=C[CH2:1]1
bonds: broken C2–H3; formed C1–H3
reaction energy: +1.43 ± 0.02 eV
barrier: 3.49 ± 0.02 eV

---

reactant: C=NC(=[O:1])[CH:2]1C[CH2:3]1
product: C=NC1=[CH:2]C[CH2:3][O:1]1
bonds: broken C2–C3; formed O1–C3
reaction energy: +0.05 ± 0.02 eV
barrier: 2.52 ± 0.02 eV

reactant: O=[C:2](N=[CH2:1])[CH:3]1C[CH2:4]1
product: C1[CH:3]=[CH:4]1.O=[C:2]=N[CH3:1]
bonds: broken C2–C3, C4–H5; formed C1–H5
reaction energy: +1.75 ± 0.02 eV
barrier: 2.92 ± 0.02 eV

reactant: C=NC(=[O:1])[CH:2]1[CH2:3][CH2:4]1
product: C=N/C([OH:1])=[CH:2]/[CH:3]=[CH2:4]
bonds: broken C2–C4, C3–H5; formed O1–H5
reaction energy: +0.23 ± 0.02 eV
barrier: 3.04 ± 0.02 eV

reactant: C=NC(=[O:1])[CH:2]1CC1
product: C=NC([OH:1])=[C:2]1CC1
bonds: broken C2–H3; formed O1–H3
reaction energy: +1.15 ± 0.02 eV
barrier: 3.21 ± 0.02 eV

reactant: C1C[CH:3]1C(N=[CH2:1])=[O:2]
product: C1C[C:3]12/C(=N\[CH3:1])[O:2]2
bonds: broken C3–H4; formed C1–H4, O2–C3
reaction energy: +1.85 ± 0.02 eV
barrier: 3.29 ± 0.03 eV

reactant: C1CC1[C:3]([N:2]=[CH2:1])=[O:4]
product: C1CC1[C:3][OH:4].[CH:1]#[N:2]
bonds: broken C1–H5, N2–C3; formed O4–H5
reaction energy: +2.64 ± 0.02 eV
barrier: 3.63 ± 0.03 eV